Computed barriers for different R in [R]C=NOC(C)=O (loss of ketene) (gas phase, no zero-point energy; closed-shell steps only; lowest routes found; ±0.6 kcal/mol)

R = cyclopropyl: CC(=O)O/N=C/C1CC1 → C=C=O.O=NCC1CC1

barrier, kcal/mol
COC(=O)/C=N/OC(C)=O → C=C=O.COC(=O)CN=O: 74
CC(=O)O/N=C/C(=O)O → C=C=O.O=NCC(=O)O: 75
CC(=O)O/N=C/C(N)=O → C=C=O.NC(=O)CN=O: 75
CC(=O)O/N=C/C(F)F → C=C=O.O=NCC(F)F: 75
CC(=O)O/N=C/B(O)O → C=C=O.O=NCB(O)O: 77
C=NOC(C)=O → C=C=O.CN=O: 77
CC#C/C=N/OC(C)=O → C=C=O.CC#CCN=O: 78
COC/C=N/OC(C)=O → C=C=O.COCCN=O: 78
CC(=O)O/N=C/c1ccccc1 → C=C=O.O=NCc1ccccc1: 80
CC(=O)O/N=C/c1ccc(F)cc1 → C=C=O.O=NCc1ccc(F)cc1: 80
C=C/C=N/OC(C)=O → C=C=O.C=CCN=O: 80
CC(=O)O/N=C/C(C)C → C=C=O.CC(C)CN=O: 80
C=CC/C=N/OC(C)=O → C=C=O.C=CCCN=O: 80
CC(=O)O/N=C/CN → C=C=O.NCCN=O: 81
CC(=O)O/N=C/CO → C=C=O.O=NCCO: 81
C=C(C)/C=N/OC(C)=O → C=C(C)CN=O.C=C=O: 81
CC(=O)O/N=C/C1CC1 → C=C=O.O=NCC1CC1: 81